Calculated reactions (electronic energies, gas phase; relative to separate molecules; products apart, ions in contact; closed-shell steps only; machine-learned potential)

C[C:1](=C=[N:2][F:3])ON>>C[C:1](C#[N:2])(ON)[F:3]
broken N2–F3; formed C1–F3
Ea = 13.6 ± 0.6 kcal/mol   energy change -77.8 ± 0.5 kcal/mol


CCC(C)NSC[N:1]([CH3:2])[NH2:3]>>CCC(C)NSC[N:1]=[CH2:2].[NH3:3]
broken N1–N3, C2–H4; formed N3–H4
Ea = 73.1 ± 2.1 kcal/mol   energy change -7.8 ± 0.7 kcal/mol

CC[CH:1]([CH3:2])[NH:3]SCN(C)N>>CC/[CH:1]=[N:3]/SCN(C)N.[CH4:2]
broken C1–C2, N3–H4; formed C2–H4
Ea = 88.1 ± 2.1 kcal/mol   energy change 11.8 ± 0.7 kcal/mol

CCC(C)[NH:1][S:2][CH2:3]N(C)N>>CCC(C)[N:1]=[S:2].CN(N)[CH3:3]
broken N1–H4, S2–C3; formed C3–H4
Ea = 102.8 ± 0.8 kcal/mol   energy change 34.1 ± 2.1 kcal/mol

CN(N)CS[NH:3][CH:2](C)[CH2:1]C>>CN(N)CS/[N:3]=[CH:2]\C.C[CH3:1]
broken C1–C2, N3–H4; formed C1–H4
Ea = 103.5 ± 0.7 kcal/mol   energy change 15.4 ± 0.7 kcal/mol


C=C(C)[CH:1]1[BH-:2]2[CH:3]1[S+:4]2C#CO>>C=C(C)/[CH:1]=[CH:3]/[BH:2][S:4]C#CO
broken C1–B2, C3–S4
Ea = 16.0 ± 0.7 kcal/mol   energy change -44.8 ± 0.7 kcal/mol

C=C(C)[CH:1]1[BH-:2]2[CH:3]1[S+:4]2C#CO>>C=C(C)/[C:1]([BH2:2])=[CH:3]/[S:4]C#CO
broken C1–H5, B2–C3, B2–S4; formed B2–H5
Ea = 31.9 ± 0.7 kcal/mol   energy change -11.4 ± 0.7 kcal/mol

C=C(C)[CH:1]1[BH-:2]2[CH:3]1[S+:4]2[C:5]#CO>>C=C(C)[C:1]1=[CH:3][S:4][C:5](=C=[OH+])[BH2-:2]1
broken C1–H6, B2–C3, B2–S4; formed B2–C5, B2–H6
Ea = 35.4 ± 0.7 kcal/mol   energy change -16.2 ± 0.7 kcal/mol

C=C(C)C1C2[BH-:1]1[S+:2]2C#[C:3][OH:4]>>C=C(C)[C@@H]1[C@H]([S+:2]=C=[CH:3][O-:4])[BH:1]1
broken B1–S2, O4–H5; formed C3–H5
Ea = 60.6 ± 0.7 kcal/mol   energy change 12.8 ± 0.8 kcal/mol


CC[C:1](N)(CCN)[Br:2]>>CC[C:1](=[NH2+])CCN.[Br-:2]
broken C1–Br2
Ea = 16.4 ± 0.6 kcal/mol   energy change 3.1 ± 0.6 kcal/mol

CC[C:1](N)([Br:2])[CH2:3][CH2:4]N>>CC[C:1](N)([CH2:3][Br:2])[CH2:4]N
broken C1–Br2, C3–C4; formed C1–C4, Br2–C3
Ea = 49.4 ± 0.6 kcal/mol   energy change 4.7 ± 0.6 kcal/mol

NCC[C:3](N)([CH2:2][CH3:1])[Br:4]>>NCC[C:3](N)([CH3:1])[CH2:2][Br:4]
broken C1–C2, C3–Br4; formed C1–C3, C2–Br4
Ea = 58.1 ± 0.6 kcal/mol   energy change 6.2 ± 0.6 kcal/mol


C[C@H](Br)C(=S)[C@H:1]([OH:2])[O:3]N>>CC(Br)C(=S)[CH:1]=[O:2].N[OH:3]
broken C1–O3, O2–H4; formed O3–H4
Ea = 52.4 ± 0.6 kcal/mol   energy change 15.3 ± 0.6 kcal/mol

C[C@H:1](Br)C([C@H](O)ON)=[S:2]>>C/[C:1](Br)=C(/C(O)ON)[SH:2]
broken C1–H3; formed S2–H3
Ea = 62.6 ± 0.6 kcal/mol   energy change 2.6 ± 0.6 kcal/mol


C1=CO[C:3]N=C1.C1[C@H]2[C@@H]1[CH:1]=[CH:2]2>>C1=CO[C@@:3]2(N=C1)[C@H:1]1[C@@H]3C[C@@H]3[C@H:2]12
formed C1–C3, C2–C3
Ea = 0.4 ± 0.8 kcal/mol   energy change -70.0 ± 0.8 kcal/mol